Computed reactions, easiest found (electronic energies, gas phase; reactants and products apart; ±0.6 kcal/mol)

Start: [SiH3]Cl.c1ccncc1
  Cl[SiH2]C1C=CCN=C1   ΔE 0 kcal/mol, activation energy 41 kcal/mol  (addition)
  Cl[SiH2]C1C=CCC=N1   ΔE 1 kcal/mol, activation energy 43 kcal/mol  (addition)
  Cl[SiH2]N1C=CCC=C1   ΔE -16 kcal/mol, activation energy 48 kcal/mol  (addition)
  [SiH3][C@@H]1N=CC=C[C@@H]1Cl   ΔE 40 kcal/mol, activation energy 65 kcal/mol

* * *

Start: C#[N+][O-].CC(C)[SiH2]Cl
  C=NO[SiH](Cl)C(C)C   ΔE -62 kcal/mol, activation energy 18 kcal/mol  (addition)
  CC(C)[SiH2]O/N=C\Cl   ΔE -22 kcal/mol, activation energy 29 kcal/mol
  CC(C/C=N\O)[SiH2]Cl   ΔE -34 kcal/mol, activation energy 48 kcal/mol  (addition)
  CC(C)[SiH](Cl)C#[N+][O-].[H][H]   ΔE -12 kcal/mol, activation energy 49 kcal/mol

* * *

Start: C#N.O=C(O)[SiH2]Cl
  C=N[SiH](Cl)C(=O)O   ΔE -25 kcal/mol, activation energy 42 kcal/mol  (addition)